[R]C=CC#N with vinyl alcohol (addition): computed barriers for 7 substituents R (gas phase, no zero-point energy; relative to separate molecules; lowest routes found; ±0.7 kcal/mol)

R = difluoromethyl: C=CO.N#C/C=C\C(F)F → N#CC(CC=O)CC(F)F

barrier, kcal/mol
C=CO.N#C/C=C\S → N#CC(CS)CC=O: 34.2
C=CO.N#C/C=C\C(F)F → N#CC(CC=O)CC(F)F: 28.6
C=CO.CC(=O)C/C=C\C#N → CC(=O)CCC(C#N)CC=O: 31.4
C=CO.N#C/C=C\CCl → N#CC(CC=O)CCCl: 29.8
C=CC/C=C\C#N.C=CO → C=CCCC(C#N)CC=O: 32.4
C=CC#N.C=CO → CC(C#N)CC=O: 28.7
C=CO.N#C/C=C\CC#N → N#CCCC(C#N)CC=O: 30.5